Loss of hydrogen sulfide, calculated (gas phase, no zero-point energy; products apart; closed-shell steps only; from a machine-learned potential, ±0.02 eV)

barrier, reaction energy in eV
NC[C@H](C=S)[C@H](N)S | N=CC(C=S)CN.S | 1.93 | +0.68
CC[C@H](C)O[C@](C)(O)S | CCC(C)OC(C)=O.S | 1.22 | -0.36
C[C@@]12CC[C@]1(S)CC2 | CC12CC=C1CC2.S | 3.45 | +2.18
CCC(Br)(SNCF)C(=N)S | CCC1(Br)SN(CF)C1=N.S | 2.34 | +0.93
NO/C(=C\F)C(O)S | NO/C(C=O)=C\F.S | 1.97 | +0.45
COCOC[C@]1(S)C[C@H]1C | COCO/C=C1\CC1C.S | 3.73 | +1.37
CC(C)(P)C(O)S | CC(C)(P)C=O.S | 1.86 | +0.40
CC/C(=C/O)CS | C=C(C=O)CC.S | 1.52 | +0.43
C=C/N=C(\C)C(O)S | C=C/N=C(\C)C=O.S | 2.32 | +0.56
CC[C@](N)(CCF)[C@H](C)S | C=CC(N)(CC)CCF.S | 3.03 | +0.96